Partners for COS(=O)(=O)OC: lowest calculated barriers found (electronic energies, gas phase; relative to separate molecules; products in contact; closed-shell steps only; machine-learned potential, ±0.7 kcal/mol)

methylenetrimethylphosphorane: CC[P+](C)(C)C.COS(=O)(=O)[O-], barrier 10.9 kcal/mol, ΔE -53.7 kcal/mol
hydroxylamine: COS(=O)(=O)[O-].C[NH2+]O, barrier 50.4 kcal/mol, ΔE -26.7 kcal/mol
phosphaethene: COPCS(=O)(=O)OC, barrier 52.6 kcal/mol, ΔE -30.7 kcal/mol
methylamine: CNS(=O)(O)(OC)OC, barrier 54.2 kcal/mol, ΔE 44.6 kcal/mol
hydrazoic acid: COS(=O)(O)(N=[N+]=[N-])OC, barrier 57.7 kcal/mol, ΔE 47.5 kcal/mol
cyclopentadiene: COS1(=O)(OC)OC2C=CC1C2, barrier 66.2 kcal/mol, ΔE 47.2 kcal/mol